Isomers, calculated energies in kcal/mol (gas phase, electronic energies; best shapes found)

| isomer | energy |
|---|---|
| CC(=O)C(=O)C(C)CN=C=O | 0.0 |
| CC(=O)C1=CCNC(=O)CO1 | 9.5 ± 0.8 |
| CO/C(=C\CN=C=O)C(C)=O | 22.2 ± 0.8 |
| COC(/C=C/N=C=O)C(C)=O | 22.3 ± 0.8 |
| COC(/C=C/N=C=O)=C(\C)O | 28.1 ± 0.8 |
| CO[C@@]1(C(C)=O)C(=O)N2C[C@H]21 | 56.0 ± 0.8 |

---

| isomer | energy |
|---|---|
| CC[SiH](C)N | 0.0 |
| CC(C)[SiH2]N | 11.9 ± 0.3 |
| CC(C)(N)[SiH3] | 40.3 ± 0.3 |
| C[C-](C)[SiH2][NH3+] | 68.4 ± 0.4 |